Calculated reaction energies (electronic energies, gas phase; reactants and products apart; closed-shell steps only; machine-learned potential)

Reactions of C=C(C)OC#N.N=N[SiH2]C=O

| product | reaction energy (eV) | kind |
|---|---|---|
| CC(C)(N/N=[SiH]\C=O)OC#N | -0.98 ± 0.03 | addition |
| CC(C)(OC#N)O/C=[SiH]\N=N | 0.07 ± 0.03 | addition |

---

Reactions of C=C[C@@H](C)[C@@H](C)C#CC=O

| product | reaction energy (eV) | kind |
|---|---|---|
| C=CC=C.CC=C=CC=O | 0.71 ± 0.02 | loss of butadiene |
| CC1=C=C(C=O)[C@H](C)[C@H]1C | 0.80 ± 0.09 |  |
| C[C@@H]1[C@@H](C)C1(C)C#CC=O | 0.06 ± 0.02 |  |

---

Reactions of CC/C(=N/OC)C(C)=S

| product | reaction energy (eV) | kind |
|---|---|---|
| CC/C(N=O)=C(\C)SC | 0.23 ± 0.03 | [1,5] shift of a group |

---

Reactions of C=C=C(S)C(O)C(=C)C

| product | reaction energy (eV) | kind |
|---|---|---|
| C#C[C@@]1(S)[C@@H](O)C1(C)C | 0.41 ± 0.03 |  |
| C=C(C)C(O)C1=C(C)S1 | 0.45 ± 0.03 |  |
| C=C/C(S)=C(\O)C(=C)C | -0.74 ± 0.03 | [1,3] hydrogen shift |

---

Reactions of C/N=C(/O)F

| product | reaction energy (eV) | kind |
|---|---|---|
| CN=C=O.F | -0.11 ± 0.02 | loss of hydrogen fluoride |
| CNC(=O)F | -0.87 ± 0.02 | [1,3] hydrogen shift |
| C=NC(O)F | 0.37 ± 0.02 | [1,3] hydrogen shift |

---

Reactions of C=NC[C@@H](C)[C@@H](C)CCO

| product | reaction energy (eV) | kind |
|---|---|---|
| C=CC(C)CCO.C=NC | 1.09 ± 0.03 |  |
| C.C=N[C@@H]1[C@@H](C)[C@@H]1CCO | 1.03 ± 0.03 | loss of methane |
| C=CCN=C.CCCCO | 1.14 ± 0.03 |  |

---

Reactions of C[C@@](O)(F)N1N[C@H]1S

| product | reaction energy (eV) | kind |
|---|---|---|
| CC(O)(F)NNC=S | -0.88 ± 0.02 |  |
| CC(O)(F)[N-]/[NH+]=C/S | 0.25 ± 0.02 | ring opening |
| CC(O)(F)N(N)C=S | -0.87 ± 0.02 |  |

---

Reactions of CN1CC(Br)=NCN1

| product | reaction energy (eV) | kind |
|---|---|---|
| C=NC(=C)Br.CN=N | 1.70 ± 0.02 | retro-[4+2] cycloaddition |
| CN1NCN=CC1Br | -0.18 ± 0.02 |  |
| CNC/C(Br)=N\C=N | -0.34 ± 0.02 |  |
| C=C(Br)NC/N=N\C | 0.98 ± 0.02 |  |
| C=NC/C(Br)=N\CN | -0.11 ± 0.02 |  |

---

Reactions of CNC/C(C)=C(\O)P

| product | reaction energy (eV) | kind |
|---|---|---|
| CNC[C@@]1(C)P[C@H]1O | 0.12 ± 0.03 |  |
| C[NH2+]C/C(C)=C(\O)[PH-] | 1.56 ± 0.03 | [1,5] hydrogen shift |
| CNCC(C)=C=P.O | 1.03 ± 0.02 | loss of water |
| CNCC(C)C(=O)P | -0.25 ± 0.02 | [1,3] hydrogen shift |

---

Reactions of C=C(F)C(=O)[C@@H]1C[C@@H]1O

| product | reaction energy (eV) | kind |
|---|---|---|
| C=C(F)/C(O)=C/CC=O | -0.34 ± 0.03 |  |
| C[C@]1(F)O[C@H]2C[C@H]2C1=O | -0.61 ± 0.03 |  |
| C=C(F)[C@]1(O)O[C@H]2C[C@H]21 | 1.11 ± 0.03 |  |
| C=C(F)C(=O)C1C=C1.O | 1.73 ± 0.03 | loss of water |
| C=C(F)/C(O)=C1\CC1O | 1.00 ± 0.03 | [1,3] hydrogen shift |

---

Reactions of C[C@@H]1C=C(N)C[C@H]1C

| product | reaction energy (eV) | kind |
|---|---|---|
| C[C@@H]1CC(=N)C[C@H]1C | -0.11 ± 0.02 | [1,3] hydrogen shift |
| C.CC1C=CC(N)=C1 | 0.80 ± 0.02 | loss of methane |
| C[C@H]1[C@@H]2C[C@H]1[C@H](N)C2 | 0.86 ± 0.02 |  |
| CC(C)C(C)C=C=N | 1.05 ± 0.02 |  |

---

Reactions of C=C/C(CF)=C(\CN)CO

| product | reaction energy (eV) | kind |
|---|---|---|
| C/C=C(CF)\C(=C/N)CO | -0.43 ± 0.03 | [1,5] hydrogen shift |
| NCC1(CO)CC=C1CF | 0.16 ± 0.03 | ring closure (ring of 4) |